Computed reactions, easiest found (gas phase, electronic energies; products apart; closed-shell steps only; from a machine-learned potential)

Reactant: COC#CC(=O)OF
Product: CO/C(F)=C1/OC1=O
Reaction energy: -67.5 ± 0.6 kcal/mol
Barrier: 39.8 ± 2.1 kcal/mol

Reactant: COC#CC(=O)OF
Product: COC(=C=C=O)OF
Reaction energy: -9.7 ± 0.6 kcal/mol
Barrier: 41.5 ± 0.6 kcal/mol


Reactant: C=COC(C)C(C)=N
Product: C/C=C(/C)NCC=O
Reaction energy: -4.9 ± 0.6 kcal/mol
Barrier: 41.4 ± 0.6 kcal/mol

Reactant: C=COC(C)C(C)=N
Product: C=CC(C)=N.CC=O
Reaction energy: 6.5 ± 0.6 kcal/mol
Barrier: 45.6 ± 0.6 kcal/mol

Reactant: C=COC(C)C(C)=N
Product: C=C1N[C@@H](C)O[C@@H]1C
Reaction energy: -10.8 ± 0.6 kcal/mol
Barrier: 55.1 ± 0.6 kcal/mol

Reactant: C=COC(C)C(C)=N
Product: CC1=N[C@@H](C)O[C@@H]1C
Reaction energy: -22.3 ± 0.6 kcal/mol
Barrier: 70.0 ± 0.6 kcal/mol

Reactant: C=COC(C)C(C)=N
Product: C.C=COC(C)C#N
Reaction energy: 9.2 ± 0.6 kcal/mol
Barrier: 104.1 ± 0.6 kcal/mol

Reactant: C=COC(C)C(C)=N
Product: CC1=NC[CH-][OH+]C1C
Reaction energy: 72.9 ± 0.6 kcal/mol
Barrier: 104.3 ± 0.6 kcal/mol


Reactant: C=NN(C)C(=O)CSC
Product: C#N.C/N=C(/O)CSC
Reaction energy: 1.6 ± 0.6 kcal/mol
Barrier: 53.1 ± 0.6 kcal/mol

Reactant: C=NN(C)C(=O)CSC
Product: C=NN(C)/C(O)=C/SC
Reaction energy: 19.6 ± 0.6 kcal/mol
Barrier: 68.5 ± 0.6 kcal/mol


Reactant: C=C(C)OC#CNO
Product: C#CC.O=C=CNO
Reaction energy: -0.2 ± 0.6 kcal/mol
Barrier: 40.8 ± 0.6 kcal/mol

Reactant: C=C(C)OC#CNO
Product: C=C(C)OC(O)=C=N
Reaction energy: -52.4 ± 0.6 kcal/mol
Barrier: 43.3 ± 0.7 kcal/mol

Reactant: C=C(C)OC#CNO
Product: C=C=C.O=C=CNO
Reaction energy: 1.2 ± 0.6 kcal/mol
Barrier: 43.8 ± 0.6 kcal/mol